Easiest reactions found, calculated (gas phase, electronic energies; relative to the pair in contact; products in contact; closed-shell steps only)

{"reactant": "Cc1ccc(/C=C/[N+](=O)[O-])cc1.[Br-]", "reactions_kcal_mol": [{"product": "Cc1ccc(/C=C\\Br)cc1.O=N[O-]", "barrier": 52.4, "reaction_energy": 23.8, "error": 1.0, "type": "substitution at carbon"}, {"product": "Cc1ccc(/C=C/N=O)cc1.[O-]Br", "barrier": 68.3, "reaction_energy": 64.8, "error": 0.9, "type": "substitution at oxygen"}]}


{"reactant": "N/C=C\\[N+](=O)[O-].[NH4+]", "reactions_kcal_mol": [{"product": "N.[NH3+]/C=C\\[N+](=O)[O-]", "barrier": 20.9, "reaction_energy": 11.3, "error": 0.5, "type": "hydrogen transfer between molecules"}]}


{"reactant": "C=[N+]([O-])[O-].CCOCOC", "reactions_kcal_mol": [{"product": "CCOC[O-].CC[N+](=O)[O-]", "barrier": 35.8, "reaction_energy": -6.7, "error": 0.7, "type": "substitution at carbon"}, {"product": "COCOC[N+](=O)[O-].[CH2-]C", "barrier": 73.3, "reaction_energy": 54.9, "error": 2.1, "type": "substitution at oxygen"}]}


{"reactant": "C[Si](C)(C)/C=C/[N+](=O)[O-].[Cl-]", "reactions_kcal_mol": [{"product": "C[Si](C)(C)/C=C\\Cl.O=N[O-]", "barrier": 42.9, "reaction_energy": 17.5, "error": 0.7, "type": "substitution at carbon"}, {"product": "C#C[Si](C)(C)C.O=[NH+][O-].[Cl-]", "barrier": 50.3, "reaction_energy": 15.2, "error": 0.7}, {"product": "C[Si](C)(C)/C=C/N=O.[O-]Cl", "barrier": 71.2, "reaction_energy": 66.1, "error": 0.7, "type": "substitution at oxygen"}]}


{"reactant": "C=CC/C=C/[N+](=O)[O-].[CH2-]C#N", "reactions_kcal_mol": [{"product": "C=CCC=C=[N+]([O-])[O-].CC#N", "barrier": 10.2, "reaction_energy": -4.4, "error": 0.8, "type": "hydrogen transfer between molecules"}, {"product": "C=CC/C=C/N=O.N#CC[O-]", "barrier": 18.6, "reaction_energy": -9.9, "error": 0.8, "type": "substitution at oxygen"}]}


{"reactant": "CC#[O+].O=[N+]([O-])/C=C/[SiH3]", "reactions_kcal_mol": [{"product": "CC(=O)O[N+](O)=C=C[SiH3]", "barrier": 74.3, "reaction_energy": 7.9, "error": 0.7, "type": "addition"}]}


{"reactant": "C=C[N+](=O)[O-].[Br-]", "reactions_kcal_mol": [{"product": "C=CBr.O=N[O-]", "barrier": 45.5, "reaction_energy": 22.7, "error": 0.5, "type": "substitution at carbon"}]}


{"reactant": "Nc1ccc(/C=C/[N+](=O)[O-])cc1.[Cl-]", "reactions_kcal_mol": [{"product": "Nc1ccc(/C=C/Cl)cc1.O=N[O-]", "barrier": 38.9, "reaction_energy": 16.2, "error": 0.9, "type": "substitution at carbon"}]}